[4+2] cycloaddition: 10 computed examples (electronic energies, gas phase; relative to separate molecules; ±0.8 kcal/mol)

(barrier; kcal/mol)
C=C1SPS1.FC1=CN=CC1>>F[C@]12C=N[C@H](CC13SPS3)C2  16.8
C/N=C(\O)C=S.CC1(C)C=C1Br>>CN1C(O)=CS[C@]2(Br)[C@H]1C2(C)C  19.8
C#C/C=C(\F)Br.O=C=C=C(S)Cl>>O=C=C1C=C=C[C@](F)(Br)[C@]1(S)Cl  19.8
Clc1cc[nH]c1.FC1(Cl)CN=N1>>F[C@]1(Cl)CN2[C@@H]3C=C(Cl)[C@@H](N3)N21  24.0
N=C(N)C=C=O.N=C1CC=C1Cl>>N=C1C[C@H]2NC(N)=CC(=O)[C@@]12Cl  24.1
C=C=C(F)C=N.CC1(C=S)[BH2-][OH+]1>>C=C1C(F)=CNS[C@H]1[C@]1(C)[BH2-][OH+]1  25.9
N=C(N)C=C=O.N=C1CC=C1Cl>>N=C1C[C@H]2C(=O)C=C(N)N[C@@]12Cl  26.9
C=C1OC1C=O.CC(=O)/C=C/S>>CC1=C[C@H](S)[C@@]2(CO1)O[C@@H]2C=O  29.9
C/N=C/C(=N)F.C=C(O)C=S>>C=C(O)C1NC(F)=CN(C)S1  31.7
C/N=C1\CC1=O.CN=C=C(F)Cl>>C/N=C1/OC2=C(C2)N(C)C1(F)Cl  35.6